Calculated reactions, lowest barriers found (gas phase, electronic energies; ±0.6 kcal/mol)

**CN1CCCOC(=O)O1**

| product | reaction energy (kcal/mol) | barrier (kcal/mol) |
|---|---|---|
| C=NCCCOC(=O)O | -36 | 37 |
| C/N=C/CCOC(=O)O | -39 | 46 |
| C=CCN(C)OC(=O)O | 0 | 66 |